Computed barriers and reaction energies (gas phase, no zero-point energy; reactants and products apart)

reactant: COc1ccc(/C=[CH:1]/CCl)[cH:2]c1.[SiH4:3]
product: COC1=C[CH:2]([SiH3:3])/C(=C\[CH2:1]CCl)C=C1
bonds: broken Si3–H4; formed C1–H4, C2–Si3
barrier: 41.8 ± 0.9 kcal/mol
reaction energy: -1.3 ± 0.9 kcal/mol

reactant: CO[c:2]1cc[c:1](/C=C/CCl)cc1.[SiH4:3]
product: CO[C@:2]1([SiH3:3])C=C[C@H:1](/C=C/CCl)C=C1
bonds: broken Si3–H4; formed C1–H4, C2–Si3
barrier: 51.5 ± 1.0 kcal/mol
reaction energy: +14.1 ± 0.9 kcal/mol

reactant: COc1ccc(/C=[CH:1]/CCl)[cH:2]c1.[SiH4:3]
product: COC1=C[CH2:2]/C(=C/[CH:1](CCl)[SiH3:3])C=C1
bonds: broken Si3–H4; formed C1–Si3, C2–H4
barrier: 65.8 ± 0.9 kcal/mol
reaction energy: +2.0 ± 0.9 kcal/mol

reactant: Cc1ccc(/C=[CH:1]/CCl)[cH:2]c1.[SiH4:3]
product: CC1=C[CH:2]([SiH3:3])/C(=C\[CH2:1]CCl)C=C1
bonds: broken Si3–H4; formed C1–H4, C2–Si3
barrier: 40.2 ± 0.8 kcal/mol
reaction energy: -0.9 ± 0.8 kcal/mol

reactant: Cc1ccc(/C=[CH:1]/CCl)[cH:2]c1.[SiH4:3]
product: CC1=C[CH2:2]/C(=C\[CH:1](CCl)[SiH3:3])C=C1
bonds: broken Si3–H4; formed C1–Si3, C2–H4
barrier: 42.8 ± 0.9 kcal/mol
reaction energy: +0.8 ± 0.8 kcal/mol

reactant: Cc1c[cH:1]c(/C=C/CCl)c[cH:2]1.[SiH4:3]
product: CC1=C[CH:1]([SiH3:3])C(/C=C/CCl)=C[CH2:2]1
bonds: broken Si3–H4; formed C1–Si3, C2–H4
barrier: 47.8 ± 0.9 kcal/mol
reaction energy: +3.6 ± 0.9 kcal/mol

reactant: Cc1ccc(/C=[CH:1]/CCl)[cH:2]c1.[SiH4:3]
product: CC1=C[CH2:2]/C(=C/[CH:1](CCl)[SiH3:3])C=C1
bonds: broken Si3–H4; formed C1–Si3, C2–H4
barrier: 62.8 ± 0.9 kcal/mol
reaction energy: +2.4 ± 0.8 kcal/mol

reactant: ClC/C=C/[OH:1].[SiH4:2]
product: ClC/C=C/[O:1][SiH3:2].[H:3][H:4]
bonds: broken O1–H3, Si2–H4; formed O1–Si2, H3–H4
barrier: 41.5 ± 0.4 kcal/mol
reaction energy: -14.5 ± 0.4 kcal/mol

reactant: C[C:1](N/C=C/CCl)=[O:2].[SiH4:3]
product: C[CH:1](N/C=C/CCl)[O:2][SiH3:3]
bonds: broken Si3–H4; formed C1–H4, O2–Si3
barrier: 39.6 ± 0.6 kcal/mol
reaction energy: -24.4 ± 0.6 kcal/mol

reactant: C[C:2](=O)[NH:1]/C=C/CCl.[SiH4:3]
product: C[CH:2]=O.ClC/C=C/[NH:1][SiH3:3]
bonds: broken N1–C2, Si3–H4; formed N1–Si3, C2–H4
barrier: 49.7 ± 0.7 kcal/mol
reaction energy: -2.4 ± 0.6 kcal/mol

reactant: CC(=O)N/[CH:1]=[CH:2]/CCl.[SiH4:3]
product: CC(=O)N[CH2:1][CH:2](CCl)[SiH3:3]
bonds: broken Si3–H4; formed C1–H4, C2–Si3
barrier: 56.3 ± 0.7 kcal/mol
reaction energy: -28.0 ± 0.6 kcal/mol

reactant: COC(/C=[CH:1]/CCl)=[O:2].[SiH4:3]
product: CO/C(=C/[CH2:1]CCl)[O:2][SiH3:3]
bonds: broken Si3–H4; formed C1–H4, O2–Si3
barrier: 34.5 ± 0.7 kcal/mol
reaction energy: -27.6 ± 0.6 kcal/mol

reactant: COC(/C=[CH:1]/CCl)=[O:2].[SiH4:3]
product: CO/C(=C/[CH:1](CCl)[SiH3:3])[OH:2]
bonds: broken Si3–H4; formed C1–Si3, O2–H4
barrier: 48.9 ± 0.6 kcal/mol
reaction energy: -4.8 ± 0.6 kcal/mol

reactant: COC(=O)/[CH:1]=[CH:2]/CCl.[SiH4:3]
product: COC(=O)[CH2:1][CH:2](CCl)[SiH3:3]
bonds: broken Si3–H4; formed C1–H4, C2–Si3
barrier: 55.0 ± 0.7 kcal/mol
reaction energy: -28.1 ± 0.6 kcal/mol

reactant: CO[C:1](/C=C/CCl)=[O:2].[SiH4:3]
product: CO[C:1](/C=C/CCl)([OH:2])[SiH3:3]
bonds: broken Si3–H4; formed C1–Si3, O2–H4
barrier: 66.3 ± 2.1 kcal/mol
reaction energy: +5.0 ± 0.6 kcal/mol

reactant: ClC/C=C\C[NH2:1].[SiH4:2]
product: ClC/C=C\C[NH:1][SiH3:2].[H:3][H:4]
bonds: broken N1–H3, Si2–H4; formed N1–Si2, H3–H4
barrier: 41.8 ± 0.5 kcal/mol
reaction energy: -6.2 ± 0.5 kcal/mol

reactant: NC/[CH:1]=[CH:2]\CCl.[SiH4:3]
product: NC[CH2:1][CH:2](CCl)[SiH3:3]
bonds: broken Si3–H4; formed C1–H4, C2–Si3
barrier: 53.5 ± 0.5 kcal/mol
reaction energy: -29.6 ± 0.5 kcal/mol

reactant: NC/[CH:1]=[CH:2]\CCl.[SiH4:3]
product: NC[CH:1]([CH2:2]CCl)[SiH3:3]
bonds: broken Si3–H4; formed C1–Si3, C2–H4
barrier: 57.0 ± 0.5 kcal/mol
reaction energy: -29.3 ± 0.5 kcal/mol